Partners for O=S(=O)(Cl)CBr: lowest calculated barriers found (gas phase, electronic energies; relative to the pair in contact; products in contact; ±2 kJ/mol)

| partner | products | barrier (kJ/mol) | reaction energy (kJ/mol) |
|---|---|---|---|
| methanethiolate | CS.O=S([O-])(Cl)=CBr | 5 | -20 |
| cyanide | C#N.O=S([O-])(Cl)=CBr | 22 | -2 |
| methoxymethyl cation | C[O+](CCl)S(=O)(=O)CBr | 115 | 37 |
| tert-butyl cation | CC(C)(C)Br.O=S1(Cl)=[O+]C1 | 205 | 203 |
| bromide | O=S(=O)(Br)CBr.[Cl-] | 63 | 22 |